Ring closure (ring of 4), calculated barrier and reaction energy (electronic energies, gas phase; closed-shell steps only; ±2 kJ/mol)

barrier, reaction energy in kJ/mol
C=C(OC)/C(O)=C(/C)Br → COC1=C(O)C(C)(Br)C1: 195, 8
C=C1SCC(=O)C1=O → O=C1CSC2=C1OC2: 256, 140
C=C1NCCC=C1O → OC1=C2CC1CCN2: 370, 262
C=NC=C=NC → C/N=C1\C=NC1: 144, -16
C=N/C(=C/C)CN → CC1CN=C1CN: 151, 0
C/C=C/C=N\O → CC1C=CN1O: 277, 111
C/C=C(C)/C(=C/F)C(C)C → CC1=C(C(C)C)[C@H](F)[C@H]1C: 136, -2
NP(Br)C(=O)/C(Cl)=C\F → NP(Br)C1=C(Cl)C(F)O1: 226, 81
C=C=C(N=C)OC → C=C1CN=C1OC: 107, -82
C=C(N)/C(Cl)=C\Br → NC1=C(Cl)C(Br)C1: 172, -12